Isomers by computed energy, kcal/mol (gas phase, electronic energies; best shapes found; machine-learned potential, ±0.8 kcal/mol)

| isomer | energy |
|---|---|
| CCNC1(C)CNCC(F)=N1 | 0.0 |
| CCN1CNCC1(C)/N=C/F | 11.3 |
| CC/N=C(C)/N=C(/F)CNC | 13.0 |
| C=NCC(C)(/N=C/F)NCC | 21.7 |

| isomer | energy |
|---|---|
| F/C=C1\C2N1C=CP2F | 0.0 |
| FC1=C=CN=CCP1F | 0.3 |
| FC#CC1N=CCP1F | 3.0 |